Lowest calculated barriers found (gas phase, electronic energies; relative to separate molecules; ±0.7 kcal/mol)

**C=P.CC#Cc1ccc[nH]1**
  CC#C[C@]12C=C[C@H](N1)PC2   barrier 13.4 kcal/mol   reaction energy -8.2 kcal/mol  ([4+2] cycloaddition)
  CC1=C=C2NC=CC2CP1   barrier 14.5 kcal/mol   reaction energy -8.3 kcal/mol  ([4+2] cycloaddition)
  CC1=C=C2NC=CC2PC1   barrier 16.7 kcal/mol   reaction energy -10.5 kcal/mol  ([4+2] cycloaddition)
  C=C=C(PC)c1ccc[nH]1   barrier 18.6 kcal/mol   reaction energy -29.4 kcal/mol  (addition)
  CC#CC1=NC=CC1CP   barrier 35.0 kcal/mol   reaction energy -7.9 kcal/mol  (addition)
  C=PC1(C#CC)C=CCN1   barrier 40.5 kcal/mol   reaction energy +7.4 kcal/mol  (addition)

* * *

**C=P.CC(C)(C)c1ccc[nH]1**
  CC(C)(C)[C@]12C=C[C@H](CP1)N2   barrier 9.2 kcal/mol   reaction energy -13.1 kcal/mol  ([4+2] cycloaddition)
  CC(C)(C)C1=CC(CP)C=N1   barrier 36.2 kcal/mol   reaction energy -9.9 kcal/mol  (addition)
  CC(C)(C)c1cccn1CP   barrier 46.9 kcal/mol   reaction energy -15.5 kcal/mol  (addition)